Isomers by computed energy, kcal/mol (gas phase, electronic energies; best shapes found; from a machine-learned potential)

C=NBC < BN=CC < B/N=C\C < C#[N+][BH2-]C < C[BH-]1C=[NH+]1 < C[N+]1=C[BH2-]1
0.0, 4.0 ± 0.3, 5.2 ± 0.3, 26.6 ± 0.3, 32.5 ± 0.3, 42.0 ± 0.3

---

CCCC(S)(CC)N=O < CCCC(C)(CS)N=O < CC[C@H](S)C[C@@H](C)N=O < CCCC1(CC)SN1O < CCCC([S-])(CC)[NH+]=O
0.0, 0.2 ± 0.6, 0.6 ± 0.6, 2.9 ± 0.6, 11.4 ± 0.6